Calculated reactions, lowest barriers found (electronic energies, gas phase; reactants and products apart; closed-shell steps only; from a machine-learned potential)

Reactant: C=CC#CC(C=C)CO
Product: C=CC#C/C=C/C.C=O
Barrier: 179 ± 2 kJ/mol
Reaction energy: 61 ± 2 kJ/mol

Reactant: C=CC#CC(C=C)CO
Product: OC[C@@H]1C2=C=CCC[C@H]21
Barrier: 208 ± 2 kJ/mol
Reaction energy: 116 ± 2 kJ/mol

Reactant: C=CC#CC(C=C)CO
Product: C=C=C=C1[C@@H](C)[C@H]1CO
Barrier: 266 ± 2 kJ/mol
Reaction energy: 100 ± 2 kJ/mol

Reactant: C=CC#CC(C=C)CO
Product: C=CC(=C=C=CC)CO
Barrier: 288 ± 2 kJ/mol
Reaction energy: 12 ± 2 kJ/mol

Reactant: C=CC#CC(C=C)CO
Product: C=CC#CC1CCOC1
Barrier: 319 ± 2 kJ/mol
Reaction energy: -36 ± 2 kJ/mol

Reactant: C=CC#CC(C=C)CO
Product: C=C[C@@H]1C(=C=CC)[C@H]1O
Barrier: 329 ± 2 kJ/mol
Reaction energy: 69 ± 2 kJ/mol

Reactant: OC(Br)C(=S)Br.S=CC1=CS1
Product: O[C@@H](Br)/C(Br)=[S+]/[C@@H]1S/C1=C\[S-]
Barrier: 34 ± 9 kJ/mol
Reaction energy: -20 ± 9 kJ/mol

Reactant: CCC(C)(O)CF
Product: C=C(CC)CF.O
Barrier: 299 ± 2 kJ/mol
Reaction energy: 71 ± 2 kJ/mol

Reactant: CCC(C)(O)CF
Product: C/C=C(\C)CF.O
Barrier: 301 ± 2 kJ/mol
Reaction energy: 64 ± 2 kJ/mol

Reactant: CCC(C)(O)CF
Product: C/C=C(/C)CF.O
Barrier: 303 ± 2 kJ/mol
Reaction energy: 68 ± 2 kJ/mol

Reactant: CCC(C)(O)CF
Product: CC/C(C)=C/F.O
Barrier: 309 ± 2 kJ/mol
Reaction energy: 62 ± 2 kJ/mol

Reactant: CCC(C)(O)CF
Product: CCC(C)=O.CF
Barrier: 374 ± 2 kJ/mol
Reaction energy: 54 ± 2 kJ/mol

Reactant: CCC(C)(O)CF
Product: C.CCC(=O)CF
Barrier: 375 ± 2 kJ/mol
Reaction energy: 45 ± 2 kJ/mol

Reactant: CCC(C)(O)CF
Product: CC.CC(=O)CF
Barrier: 384 ± 2 kJ/mol
Reaction energy: 56 ± 2 kJ/mol

Reactant: CCC(C)(O)CF
Product: C=C(C)O.CCF
Barrier: 444 ± 2 kJ/mol
Reaction energy: 86 ± 2 kJ/mol